[R]C=CC=O with vinyl alcohol (addition): calculated barriers for 6 substituents R (gas phase, electronic energies; relative to separate molecules; lowest routes found; machine-learned potential)

R = dimethylphosphino: C=CO.CP(C)/C=C/C=O → CP(C)C(CC=O)CC=O

| R | barrier (kcal/mol) | reaction energy (kcal/mol) |
|---|---|---|
| dimethylamino | 25.5 ± 0.7 | -17.2 ± 0.7 |
| methoxycarbonyl | 25.2 ± 0.5 | -30.9 ± 0.4 |
| vinyl | 28.4 ± 0.4 | -25.8 ± 0.4 |
| trifluoromethoxy | 21.8 ± 0.8 | -30.9 ± 0.8 |
| dimethylphosphino | 25.9 ± 0.7 | -26.1 ± 0.7 |
| methylthio | 30.8 ± 0.6 | -24.7 ± 0.6 |